Computed activation energies (electronic energies, gas phase; relative to separate molecules; ±0.8 kcal/mol)

C[C:1](N=[N+]=[N-])=[O:2].N[OH:3]>>C[C:1](N=[N+]=[N-])([OH:2])[O:3]N
broken O3–H4; formed C1–O3, O2–H4
Ea = 38.6 kcal/mol

* * *

CC(=O)[N:1]=[N+]=[N-:2].c1n[cH:4][cH:3][nH]1>>CC(=O)[N:1]1N=[N:2][C@@H:3]2NC=N[C@H:4]12
formed N1–C4, N2–C3
Ea = 28.4 kcal/mol

CC(=O)[N:1]=[N+]=[N-:2].c1c[n:3][cH:4][nH]1>>CC(=O)[N:1]1N=[N:2][N:3]2C=CN[CH:4]12
formed N1–C4, N2–N3
Ea = 38.5 kcal/mol

CC(=O)[N:1]=[N+]=[N-:2].c1c[n:3][cH:4][nH]1>>CC(=O)[N:1]1N=[N:2][CH:4]2NC=C[N:3]12
formed N1–N3, N2–C4
Ea = 47.4 kcal/mol

CC(N=[N+:2]=[N-])=[O:1].c1n[cH:4][cH:3][nH]1>>CC1=N[N+:2](=[N-])[C@@H:4]2N=CN[C@@H:3]2[O:1]1
formed O1–C3, N2–C4
Ea = 56.8 kcal/mol